Computed reactions and their energies (electronic energies, gas phase; reactants and products apart; machine-learned potential)

Reactant: ClC#COC1=C[C@@H]2S[C@H]12
Product: O=C1C=CC1SC#CCl
Reaction energy: -42.6 ± 0.6 kcal/mol

Reactant: ClC#COC1=C[C@@H]2S[C@H]12
Product: ClC#COc1ccsc1
Reaction energy: -54.4 ± 0.6 kcal/mol

Reactant: ClC#COC1=C[C@@H]2S[C@H]12
Product: S=C1C=CC1OC#CCl
Reaction energy: -14.3 ± 0.6 kcal/mol

Reactant: ClC#COC1=C[C@@H]2S[C@H]12
Product: S=C1CC=C1OC#CCl
Reaction energy: -16.4 ± 0.6 kcal/mol


Reactant: C/C=C(\S)OC.[C]1C=P[SiH2]O1
Product: C/C=C(/OC)SC1C=P[SiH2]O1
Reaction energy: -70.7 ± 2.1 kcal/mol


Reactant: NCC1=CNC2(N)NCP12
Product: NCC1=CNC(N)=[NH+]C[P-]1
Reaction energy: 20.2 ± 0.7 kcal/mol

Reactant: NCC1=CNC2(N)NCP12
Product: NCc1cnc(N)p1CN
Reaction energy: -14.0 ± 0.7 kcal/mol

Reactant: NCC1=CNC2(N)NCP12
Product: C=N.NCc1c[nH]c(N)p1
Reaction energy: 2.6 ± 0.7 kcal/mol

Reactant: NCC1=CNC2(N)NCP12
Product: N=CC(CN)P1CN=C1N
Reaction energy: 4.0 ± 0.7 kcal/mol


Reactant: C=CC/C(=N\O)C(C)C
Product: CC(C)[C@@]1(N=O)C[C@@H]1C
Reaction energy: 18.9 ± 0.6 kcal/mol

Reactant: C=CC/C(=N\O)C(C)C
Product: CC(C)C1=NOCCC1
Reaction energy: -8.8 ± 0.6 kcal/mol